Calculated relative energies of isomers, eV (electronic energies, gas phase; best shapes found; machine-learned potential, ±0.02 eV)

isomer,energy
CCNCC(=O)SS,0.00
OC1(SS)CCNC1,0.03
CNCCC(=O)SS,0.10
OC1(SS)[CH-]C[NH2+]C1,2.86